[1,5] hydrogen shift: 25 computed examples (gas phase, no zero-point energy; closed-shell steps only)

reaction energy, barrier in eV
- C/C(=C/P)C(=N)C=O → C/C(C=P)=C(/N)C=O: -0.39 ± 0.02, 0.71 ± 0.02
- CC1=C(CBr)N=CC1 → CC1=CCN=C1CBr: -0.12 ± 0.02, 1.19 ± 0.02
- CC1(S)C=C=NCN1CO → CC1([S-])C=C=[NH+]CN1CO: 1.24 ± 0.03, 1.28 ± 0.03
- C=C(C)/N=C\N → CC(C)=NC=N: 0.03 ± 0.02, 1.33 ± 0.02
- C/C(CNN)=N/C(O)=N/[SiH3] → CC(=C\NN)/N=C(/O)N[SiH3]: -0.17 ± 0.03, 1.47 ± 0.03
- C=CC#C/N=C(\N)Cl → C=CC=C=NC(=N)Cl: -0.07 ± 0.02, 1.55 ± 0.02
- CC1=C[SiH2]C=C1C#CON → CC1=C(C#CON)C=[SiH]C1: 0.93 ± 0.03, 1.86 ± 0.03
- C=N/C(S)=C(/O)CCO → C/N=C(S)\C(O)=C\CO: 0.22 ± 0.03, 1.97 ± 0.03
- O=C1CCNCC1=S → [O-]C1=C(S)C[NH+]=CC1: 1.30 ± 0.02, 1.98 ± 0.02
- CC/C=C1\CSCC=N1 → CCCC1=NC=CSC1: -0.29 ± 0.03, 2.33 ± 0.03
- C=C(/N=N/C)NC → C=[NH+]C(=C)[N-]NC: 1.80 ± 0.09, 2.36 ± 0.09
- C#CC(=O)C(=O)SC → C#C/C(O)=C(\[O-])[S+]=C: 1.97 ± 0.09, 2.46 ± 0.09
- CCC(C#CC(C)=O)C=O → CCC(=C=C=C(C)O)C=O: 0.30 ± 0.02, 2.59 ± 0.02
- C=C(CC)/C(Cl)=C\N → CC/C(C)=C(/Cl)C=N: -0.17 ± 0.02, 2.69 ± 0.03
- CC#CC(=O)C(=O)C=O → C=C=C=C(O)C(=O)C=O: 0.34 ± 0.02, 2.77 ± 0.02
- CC1=CCNC(C#N)=C1C → C=C1C(=C=N)NCC=C1C: 1.46 ± 0.03, 2.79 ± 0.03
- CC1=CCC(F)C1=S → CC1=C(S)C(F)C=C1: 0.33 ± 0.02, 3.11 ± 0.02
- CC1=NC(=C=CO)CC1 → CC1=CCC(/C=C/O)=N1: -0.87 ± 0.03, 3.13 ± 0.03
- CC#CC(=C=O)CB(O)O → C=C=C=C(C=O)CB(O)O: 0.17 ± 0.03, 3.36 ± 0.03
- OCC#C/N=C/CO → O/C=C/N=C=CCO: -0.49 ± 0.02, 3.36 ± 0.03
- CCB1CCN=NC1=C=O → CCB1CC=NN=C1C=O: 0.27 ± 0.03, 3.37 ± 0.03
- CC1=C(CBr)N=CC1 → C=C1CCN=C1CBr: 0.11 ± 0.02, 3.43 ± 0.03
- COC(Br)C(=O)/C(C=O)=N/N → COC(Br)/C(O)=C(/C=O)N=N: 0.60 ± 0.03, 3.76 ± 0.09
- CC/C(=C/C=O)ONC → C/C=C(\C=C\O)ONC: 0.42 ± 0.03, 3.86 ± 0.03
- O=C(C(=O)C(F)F)c1cccs1 → O=C(/C(O)=C1/C=C=CS1)C(F)F: 2.91 ± 0.09, 6.04 ± 0.04